Isomers, calculated energies in kcal/mol (gas phase, no zero-point energy; best shapes found; machine-learned potential, ±0.6 kcal/mol)

isomer,energy
CCC(COC)C(N)=O,0.0
CCC(O)(C=N)COC,24.0
CC[C@]1(COC)O[C@@H]1N,38.0

isomer,energy
C[C@H]1CP2CO[C@H](N2)O1,0.0
CC(O)CP1COC=N1,2.2
C/C=C/P1COC(O)N1,9.1
C=CCP1COC(O)N1,9.6
C[C@H]1CP=CO[C@H](N)O1,24.8
C[C@H]1C=PCO[C@H](N)O1,25.4